Calculated reaction energies (gas phase, electronic energies; products apart; closed-shell steps only)

product, reaction energy (kcal/mol)

CC(F)CC(=O)[SiH3]
C[C@H](F)C[C@@H]1O[SiH2]1	-4.1 ± 0.5
C/C=C/C(=O)[SiH3].F	11.3 ± 0.5  (loss of hydrogen fluoride)
C[C@H](F)C[C@H]1O[SiH2]1	-3.9 ± 0.5
C=CCC(=O)[SiH3].F	16.7 ± 0.5  (loss of hydrogen fluoride)
CC(F)CC(O)=[SiH2]	26.1 ± 0.5  ([1,3] hydrogen shift)
C=C(O)[SiH3].C=CF	32.9 ± 0.5
CC(F)/C=C(/O)[SiH3]	5.8 ± 0.5  ([1,3] hydrogen shift)
CC(F)/C=C(\O)[SiH3]	3.5 ± 0.5  ([1,3] hydrogen shift)


BC(=C)/C(Cl)=N\C1NO1
BC1=C(Cl)N=CNOC1	-21.2 ± 0.6  ([1,5] shift of a group)


C=C1S[C@H](C)[C@@]1(O)F
C=C1SC(C)C1=O.F	4.6 ± 0.6  (loss of hydrogen fluoride)
C[C@H]1S[C@@]2(C)O[C@@]12F	16.9 ± 0.6
C=CC(O)(F)C(=C)S	7.5 ± 0.6
C=C1SC(C)=C1O.F	22.4 ± 0.6  (loss of hydrogen fluoride)


CC[C@H]1[C@@H](C)[C@@H]1O
C/C=C/C(O)CC	-10.1 ± 0.3